Isomers, calculated energies in kcal/mol (gas phase, no zero-point energy; best shapes found; from a machine-learned potential)

| isomer | energy |
|---|---|
| CC1CCC2[O+]3C[B-]123 | 0.0 |
| C/C=C\CB1COC1 | 13.4 ± 0.6 |
| C=CC(C)B1COC1 | 16.1 ± 0.6 |
| C[C@@H]1B2COCC[C@@H]21 | 16.5 ± 0.6 |

---

| isomer | energy |
|---|---|
| CC(=O)C(C)=C=C=O | 0.0 |
| CC(=C=C=O)CC=O | 7.1 ± 0.3 |
| CC1=C2C(=O)OCC12 | 22.1 ± 0.3 |
| CC(=C=C=O)C1CO1 | 27.9 ± 0.3 |

---

| isomer | energy |
|---|---|
| CC/C(N)=N\C(=N)N(C)C | 0.0 |
| CN(C)C1=NC(N)CCN1 | 1.2 ± 0.7 |
| CN(C)/C(N)=N/C1(N)CC1 | 22.0 ± 0.7 |

---

| isomer | energy |
|---|---|
| CC[C@@H]1COC[C@H](F)C1=O | 0.0 |
| C=C(CC)C(=O)C(F)CO | 4.0 ± 0.7 |
| C=C(F)C(=O)C(CC)CO | 4.7 ± 0.7 |
| CC/C=C\OCC(F)C=O | 20.5 ± 0.7 |
| CCC(C=O)CO/C=C/F | 22.5 ± 0.7 |